Computed reactant, transition state and product (gas phase, electronic energies; machine-learned potential, ±0.6 kcal/mol)

COCCC(N)N=N → COCCC=N.N#N.[H][H]

19
reactant, positions in Å
C 0.2 -1.3 2.4
O 0.2 -1.7 1.1
C 1.1 -0.9 0.3
C 0.6 0.5 0.0
C -0.7 0.5 -0.8
N -0.5 0.0 -2.1
N -1.3 1.8 -0.6
N -1.6 2.5 -1.6
H 1.2 -1.3 2.9
H -0.3 -0.3 2.6
H -0.4 -2.0 3.0
H 1.3 -1.4 -0.6
H 2.1 -0.8 0.8
H 1.4 1.0 -0.6
H 0.5 1.1 0.9
H -1.4 -0.2 -0.3
H 0.2 0.6 -2.6
H -1.3 -0.1 -2.6
H -1.3 2.0 -2.4

19
transition state, 36 kcal/mol above the reactant
C 0.4 -1.3 2.5
O 0.4 -1.7 1.2
C 1.2 -0.9 0.4
C 0.6 0.4 -0.0
C -0.7 0.2 -0.8
N -0.6 -0.0 -2.2
N -1.5 2.1 -0.6
N -1.9 2.5 -1.6
H 1.4 -1.3 3.0
H -0.1 -0.3 2.6
H -0.2 -2.0 3.1
H 1.5 -1.5 -0.5
H 2.2 -0.7 0.9
H 1.3 1.0 -0.6
H 0.3 1.0 0.9
H -1.5 -0.3 -0.3
H 0.3 0.3 -2.5
H -1.4 0.7 -2.7
H -1.7 1.7 -2.7

19
product, -22 kcal/mol relative to the reactant
C 0.3 -1.3 2.7
O 0.5 -1.9 1.4
C 1.4 -1.2 0.6
C 0.8 0.0 -0.1
C -0.4 -0.3 -0.9
N -0.6 0.1 -2.1
N -1.5 2.8 -0.0
N -2.1 3.4 -0.8
H 1.3 -1.1 3.2
H -0.1 -0.3 2.6
H -0.3 -1.9 3.3
H 1.7 -1.9 -0.2
H 2.3 -1.0 1.1
H 1.6 0.5 -0.7
H 0.5 0.7 0.7
H -1.2 -0.9 -0.5
H 0.2 0.6 -2.5
H -2.2 1.6 -3.7
H -2.4 2.1 -4.1

Changing bonds at start, saddle and product (Å; atoms numbered as listed): C5–N7 1.51, 2.05, 3.40; N6–H18 1.01, 1.19, 2.71; N8–H19 1.04, 1.44, 3.59; H18–H19 2.15, 1.05, 0.74


CC1=CC=CCN1C → C=C/C=C\C(C)=N\C (ring opening)

19
reactant, positions in Å
C 1.9 -0.9 0.6
C 0.8 0.0 0.2
C 1.0 1.4 0.3
C 0.0 2.3 -0.3
C -1.2 1.8 -0.6
C -1.5 0.4 -0.2
N -0.3 -0.5 -0.4
C -0.6 -1.9 -0.2
H 1.6 -1.6 1.3
H 2.3 -1.5 -0.3
H 2.8 -0.4 1.0
H 1.9 1.8 0.7
H 0.3 3.3 -0.4
H -2.0 2.4 -1.1
H -2.3 -0.0 -0.9
H -1.9 0.3 0.8
H -1.4 -2.1 -1.0
H 0.2 -2.5 -0.4
H -1.0 -2.1 0.8

19
transition state, 35 kcal/mol above the reactant
C 2.0 -0.9 0.3
C 0.7 -0.1 0.4
C 0.8 1.3 0.5
C 0.0 2.2 -0.2
C -1.3 1.8 -0.7
C -1.9 0.8 0.1
N -0.5 -0.7 0.3
C -0.6 -2.0 -0.2
H 2.0 -1.8 0.9
H 2.2 -1.1 -0.7
H 2.8 -0.3 0.7
H 1.8 1.7 0.7
H 0.4 3.1 -0.6
H -1.6 2.1 -1.6
H -2.8 0.3 -0.3
H -1.8 0.9 1.2
H -0.9 -2.0 -1.2
H 0.3 -2.6 -0.1
H -1.3 -2.6 0.4

19
product, 19 kcal/mol relative to the reactant
C 2.0 -0.9 -0.2
C 0.8 -0.2 0.3
C 0.9 1.2 0.3
C -0.0 2.2 -0.1
C -1.4 2.1 -0.6
C -2.3 1.2 -0.3
N -0.3 -0.8 0.6
C -0.3 -2.3 0.5
H 2.4 -1.6 0.6
H 1.8 -1.6 -1.0
H 2.8 -0.2 -0.5
H 1.8 1.6 0.6
H 0.3 3.2 -0.0
H -1.6 2.9 -1.3
H -3.3 1.2 -0.8
H -2.2 0.4 0.4
H -0.1 -2.6 -0.5
H 0.5 -2.7 1.2
H -1.2 -2.7 0.9

Bond lengths, start to saddle to product (Å; atoms in order): C6–N7 1.46, 2.07, 3.02